Computed reactions, easiest found (electronic energies, gas phase; reactants and products apart; closed-shell steps only)

reactant: CC/C(Br)=C(/C)S
product: CCC(Br)C(C)=S
reaction energy: -11 ± 2 kJ/mol
barrier: 232 ± 2 kJ/mol

reactant: CC/C(Br)=C(/C)S
product: Br.CC=C=C(C)S
reaction energy: +136 ± 2 kJ/mol
barrier: 271 ± 2 kJ/mol

reactant: CC/C(Br)=C(/C)S
product: C.C=C(Br)C(C)=S
reaction energy: +84 ± 2 kJ/mol
barrier: 277 ± 2 kJ/mol

reactant: CC/C(Br)=C(/C)S
product: C=C=C(Br)CC.S
reaction energy: +151 ± 2 kJ/mol
barrier: 354 ± 2 kJ/mol

* * *

reactant: B/N=C(\Cl)CC.C=Nc1ccsn1
product: BN1CN=C2C=CSN2C1(Cl)CC
reaction energy: -81 ± 4 kJ/mol
barrier: 87 ± 4 kJ/mol

* * *

reactant: CC(=O)OC(F)(Br)C#N
product: CC(=O)Br.N#CC(=O)F
reaction energy: +7 ± 3 kJ/mol
barrier: 129 ± 3 kJ/mol

reactant: CC(=O)OC(F)(Br)C#N
product: CC(=O)F.N#CC(=O)Br
reaction energy: +5 ± 3 kJ/mol
barrier: 170 ± 3 kJ/mol

reactant: CC(=O)OC(F)(Br)C#N
product: C=C(O)OC(F)(Br)C#N
reaction energy: +107 ± 3 kJ/mol
barrier: 330 ± 3 kJ/mol

reactant: CC(=O)OC(F)(Br)C#N
product: CC(=O)ON=C=C(F)Br
reaction energy: +268 ± 3 kJ/mol
barrier: 334 ± 3 kJ/mol

reactant: CC(=O)OC(F)(Br)C#N
product: C=C1OC(=N)C(F)(Br)O1
reaction energy: +53 ± 3 kJ/mol
barrier: 362 ± 3 kJ/mol

* * *

reactant: O=C(F)OC1CC1
product: C=CCOC(=O)F
reaction energy: -29 ± 2 kJ/mol
barrier: 219 ± 2 kJ/mol

reactant: O=C(F)OC1CC1
product: C1=CC1.O=C(O)F
reaction energy: +170 ± 2 kJ/mol
barrier: 254 ± 2 kJ/mol

reactant: O=C(F)OC1CC1
product: C/C=C/OC(=O)F
reaction energy: -37 ± 2 kJ/mol
barrier: 295 ± 9 kJ/mol

reactant: O=C(F)OC1CC1
product: C=C(C)OC(=O)F
reaction energy: -41 ± 2 kJ/mol
barrier: 300 ± 2 kJ/mol

reactant: O=C(F)OC1CC1
product: O=CCCC(=O)F
reaction energy: -73 ± 2 kJ/mol
barrier: 307 ± 2 kJ/mol

reactant: O=C(F)OC1CC1
product: F.O=C1O[C@H]2C[C@@H]12
reaction energy: +107 ± 2 kJ/mol
barrier: 361 ± 2 kJ/mol

* * *

reactant: CCN(C)CC(N=N)C(C)C
product: C=CC.CCN(C)C/C=N\N
reaction energy: +70 ± 3 kJ/mol
barrier: 208 ± 3 kJ/mol

reactant: CCN(C)CC(N=N)C(C)C
product: CCN(C)C/C(=N\N)C(C)C
reaction energy: -47 ± 3 kJ/mol
barrier: 268 ± 3 kJ/mol

* * *

reactant: C[C@H]1C[C@@H](C)S1.OC1CCNN1
product: CC([S-])CC(C)[NH+]1CCC(O)N1
reaction energy: +51 ± 4 kJ/mol
barrier: 218 ± 4 kJ/mol